Isomers, calculated energies in kJ/mol (gas phase, no zero-point energy; best shapes found; from a machine-learned potential)

| isomer | energy |
|---|---|
| CC12CCP(C1)C(=O)N2 | 0 |
| CC1=CCP(C(N)=O)C1 | 37 ± 3 |
| CC1=CP(C(N)=O)CC1 | 37 ± 3 |
| CC12CCP(C1)C(O)=N2 | 42 ± 3 |
| CC1(N=C=O)CCPC1 | 44 ± 3 |
| CCP1CC(C)=NC1=O | 65 ± 3 |
| CC1=NC(=O)P(C)CC1 | 72 ± 3 |
| CC1=CP(C(=N)O)CC1 | 93 ± 3 |
| CC1=CCP(C(=N)O)C1 | 93 ± 3 |

---

| isomer | energy |
|---|---|
| CC[C@H](C)[C@](C)(O)C=N | 0 |
| C=C(O)[C@H](N)[C@H](C)CC | 8 ± 3 |
| C[C@@H]1[C@H](C)[C@](C)(O)[C@@H]1N | 16 ± 3 |

---

| isomer | energy |
|---|---|
| N=CC=O | 0 |
| N=C=CO | 93 ± 1 |
| OC1C=N1 | 119 ± 1 |
| N1[C@H]2O[C@@H]12 | 276 ± 1 |

---

| isomer | energy |
|---|---|
| C[SiH](N)CNN=O | 0 |
| C[SiH](CN)ON=N | 9 ± 2 |
| C[SiH]1CNN(N)O1 | 91 ± 2 |

---

| isomer | energy |
|---|---|
| C=C1SCC2=C1NC(N)C2 | 0 |
| C=CC1=N[C@H](N)C[C@H]1C=S | 51 ± 3 |
| C=CC(=N)C(C=S)CC=N | 119 ± 3 |
| C=C=C1N[C@H](N)C[C@H]1C=S | 146 ± 3 |
| C=C=C(N)C(C=S)CC=N | 191 ± 3 |
| NC1C/C=C/SCC#CN1 | 195 ± 3 |

---

| isomer | energy |
|---|---|
| C[C@H]1C[C@@H]2NCN1S2 | 0 |
| C[C@H]1C[C@H]2NCN1S2 | 6 ± 2 |
| CC1CC=NCN1S | 23 ± 2 |